Lowest calculated barriers found (gas phase, no zero-point energy; relative to separate molecules; from a machine-learned potential)

Reactant: FC1=COCN1.NC(=S)CCS
Product: N=C(CCS)SC1(F)COCN1
Reaction energy: -77 ± 4 kJ/mol
Barrier: 110 ± 4 kJ/mol

Reactant: FC1=COCN1.NC(=S)CCS
Product: N[C@H](CCS)S[C@@H]1OCN=C1F
Reaction energy: -90 ± 4 kJ/mol
Barrier: 124 ± 4 kJ/mol

Reactant: FC1=COCN1.NC(=S)CCS
Product: NC(=S)CCS[C@H]1OCN[C@@H]1F
Reaction energy: -134 ± 4 kJ/mol
Barrier: 183 ± 9 kJ/mol

Reactant: FC1=COCN1.NC(=S)CCS
Product: F[C@H]1NCO[C@@H]1NC(=S)CCS
Reaction energy: -134 ± 4 kJ/mol
Barrier: 219 ± 4 kJ/mol

Reactant: CC1=C(F)C1Cl.O=c1so/c(=N/O)s1
Product: CC1=C(Cl)[C@]1(F)N(O)[C@@H]1OSC(=O)S1
Reaction energy: -81 ± 4 kJ/mol
Barrier: 161 ± 4 kJ/mol

Reactant: CC1=C(F)C1Cl.O=c1so/c(=N/O)s1
Product: C[C@H]1[C@H](Cl)[C@]1(F)O/N=c1/osc(=O)s1
Reaction energy: -166 ± 4 kJ/mol
Barrier: 204 ± 4 kJ/mol

Reactant: CC1=C(F)C1Cl.O=c1so/c(=N/O)s1
Product: C[C@]1(O/N=c2/osc(=O)s2)[C@H](F)[C@H]1Cl
Reaction energy: -150 ± 4 kJ/mol
Barrier: 213 ± 4 kJ/mol

Reactant: CC/C(F)=C\S.O=C1CC(Br)C1
Product: CC[C@](F)(C=S)[C@@]1(O)C[C@@H](Br)C1
Reaction energy: -64 ± 4 kJ/mol
Barrier: 114 ± 4 kJ/mol

Reactant: CC/C(F)=C\S.O=C1CC(Br)C1
Product: CC[C@H](F)[C@H](S)OC1=C[C@@H](Br)C1
Reaction energy: -13 ± 4 kJ/mol
Barrier: 187 ± 4 kJ/mol

Reactant: CC/C(F)=C\S.O=C1CC(Br)C1
Product: C/C=C(\F)[C@H](S)O[C@@H]1C[C@@H](Br)C1
Reaction energy: -9 ± 4 kJ/mol
Barrier: 187 ± 4 kJ/mol

Reactant: C=C(C)N1CP1.CC12O[S+]1[C-]2CF
Product: C=C(C[C@]1(CF)SO[C@H]1C)N1CP1
Reaction energy: -85 ± 4 kJ/mol
Barrier: 178 ± 4 kJ/mol